Isomers, calculated energies in kcal/mol (gas phase, no zero-point energy; best shapes found; ±0.5 kcal/mol)

C=C(C)C(=O)F < C=C1CC1(O)F < OC1=C(CF)C1
0, 49, 64

C#Cc1ccc(NC(C)=O)cc1 < C#Cc1ccc(/N=C(\C)O)cc1 < C#CC1=CC/C(=N\C(C)=O)C=C1
0, 10, 33

CN(N)C1NCSS1 < CN(N)/C=N\CSS < C=NC(SS)N(C)N
0, 14, 18

O=CCCSC=O < O=CC1COSC1 < C1OO[C@H]2SC[C@@H]12 < C=CCOOC=S
0, 20, 67, 83